Calculated reactions, lowest barriers found (gas phase, electronic energies; reactants and products apart; closed-shell steps only; from a machine-learned potential)

Reactions of C=C=CN.CPC(C)C
  C=CC(N)C(C)(C)PC   activation energy 39.9 ± 2.1 kcal/mol; energy change -33.2 ± 0.6 kcal/mol  (addition)
Reactions of C#C/C(C)=C/F.CC/C=C/N
  CC[C@@H]1C=C=C(C)[C@H](F)[C@H]1N   activation energy 27.5 ± 0.8 kcal/mol; energy change -17.4 ± 0.8 kcal/mol  ([4+2] cycloaddition)
  CC[C@@H]1C=C=C(C)[C@@H](F)[C@H]1N   activation energy 28.0 ± 0.8 kcal/mol; energy change -16.5 ± 0.8 kcal/mol  ([4+2] cycloaddition)
  C=C(/C(C)=C/F)C(C=N)CC   activation energy 33.8 ± 0.8 kcal/mol; energy change -39.8 ± 0.8 kcal/mol  (addition)
Reactions of CO/C(S)=C(/C)C(C)C
  CC(=C=S)C(C)C.CO   activation energy 37.3 ± 0.6 kcal/mol; energy change 17.4 ± 0.6 kcal/mol  (loss of methanol)
  COC(=S)C(C)C(C)C   activation energy 46.4 ± 0.6 kcal/mol; energy change -17.0 ± 0.6 kcal/mol
  CC(C)C(C)(C)C(=O)S   activation energy 71.6 ± 0.6 kcal/mol; energy change -29.0 ± 0.6 kcal/mol  ([1,3] shift of a group)
  C/C(=C\S)C(C)C.C=O   activation energy 94.0 ± 2.1 kcal/mol; energy change 10.9 ± 0.6 kcal/mol  (loss of formaldehyde)
Reactions of COC1CC=C(C)B1C
  C/[O+]=C1/CCC(C)=[B-]1C   activation energy 59.5 ± 0.7 kcal/mol; energy change 9.9 ± 0.6 kcal/mol
  C[BH-]1C(C)=CC=C[O+]1C   activation energy 64.0 ± 0.6 kcal/mol; energy change 13.9 ± 0.6 kcal/mol
  C[OH+][B-]1(C)C=CC=C1C   activation energy 97.7 ± 0.6 kcal/mol; energy change 8.4 ± 0.6 kcal/mol
Reactions of CC#CC1CS1.CCC(F)=C=O
  CCC1(F)C(=O)SCC=C=C1C   activation energy 15.6 ± 0.8 kcal/mol; energy change -47.0 ± 0.8 kcal/mol
  C=C=C(O/C=C(/F)CC)C1CS1   activation energy 38.7 ± 0.8 kcal/mol; energy change -17.5 ± 0.8 kcal/mol  (addition)
Reactions of CNN1CCC=C=C1F
  C[NH+]1C2[C-]=C(F)N1CC2   activation energy 28.3 ± 0.6 kcal/mol; energy change 26.0 ± 0.6 kcal/mol  (ring closure (ring of 5))
  C#C/C(F)=N/NC.C=C   activation energy 41.7 ± 0.7 kcal/mol; energy change 9.6 ± 0.6 kcal/mol  (retro-[4+2] cycloaddition)
Reactions of C=C=C=CSS.N[SiH2]NC=O
  CC#C[C@@H](SS)[Si@H](N)NC=O   activation energy 39.2 ± 0.8 kcal/mol; energy change -43.5 ± 0.8 kcal/mol  (addition)
  N[SiH](CC#CCSS)NC=O   activation energy 39.8 ± 0.8 kcal/mol; energy change -44.0 ± 0.8 kcal/mol  (addition)
  CC#C[C@@H](SS)[Si@@H](N)NC=O   activation energy 40.3 ± 0.8 kcal/mol; energy change -43.0 ± 0.8 kcal/mol  (addition)
  N[SiH2]N[C@@H]1OCC#C[C@H]1SS   activation energy 42.0 ± 0.9 kcal/mol; energy change 28.2 ± 0.8 kcal/mol  ([4+2] cycloaddition)
  C=C=C(CSS)[SiH](N)NC=O   activation energy 42.2 ± 0.8 kcal/mol; energy change -44.8 ± 0.8 kcal/mol  (addition)
  CC#C[CH-][S+](S)O/C=N\[SiH2]N   activation energy 49.9 ± 0.8 kcal/mol; energy change 36.3 ± 0.8 kcal/mol  (addition)
  CC(=C=CSS)O/C=N\[SiH2]N   activation energy 53.8 ± 0.8 kcal/mol; energy change -5.1 ± 0.8 kcal/mol  (addition)
Reactions of CC(C)(N)[SiH3]
  CC(C)([NH3+])[SiH2-]   activation energy 55.7 ± 0.4 kcal/mol; energy change 44.0 ± 0.4 kcal/mol  ([1,3] hydrogen shift)
  CC(C)[SiH2]N   activation energy 63.0 ± 0.4 kcal/mol; energy change -28.4 ± 0.3 kcal/mol
  C=C(C)[SiH3].N   activation energy 70.6 ± 0.3 kcal/mol; energy change 12.8 ± 0.3 kcal/mol  (loss of ammonia)
  C.CC(=N)[SiH3]   activation energy 79.1 ± 2.0 kcal/mol; energy change 14.5 ± 0.4 kcal/mol  (loss of methane)